[1,4] hydrogen shift, calculated (electronic energies, gas phase; closed-shell steps only)

(barrier, reaction energy; kJ/mol)
- N#C/C(Br)=C(/[O-])C=[NH2+] → N#C/C(Br)=C(/O)C=N: 13 ± 2, -55 ± 2
- O=CO/C(=C/NS)CO → O=COC(/C=[NH+]/[S-])CO: 223 ± 3, 5 ± 3
- CC1=C(O)N(C)C=CN1 → CC1=C([O-])N(C)CC=[NH+]1: 365 ± 3, -11 ± 3
- C=C(C(O)O)N(C)CC → CC/[N+](C)=C(\C)C([O-])O: 150 ± 3, 102 ± 3
- CB1CCNC1=O → C=[B-]1CCNC1=[OH+]: 205 ± 2, 99 ± 2
- CNN=C=N → C/N=N/[C]N: 227 ± 1, 90 ± 1
- CC(=S)BSC(S)(Cl)N=S → CC(=S)BSC([S-])(Cl)N=[SH+]: 132 ± 9, 107 ± 9
- C=C=C=C(N)N(C)N → C=C=C/C(N)=[N+](/C)[NH-]: 116 ± 2, 26 ± 2
- CN(N)C1=C(C(F)Cl)OCO1 → C/[N+]([NH-])=C1\OCO[C@H]1[C@H](F)Cl: 170 ± 3, 44 ± 3
- S=C(S)C1N=N1 → S=C([S-])C1N=[NH+]1: 189 ± 2, 170 ± 3
- SNC1=CCN1 → [S-]NC1=[NH+]CC1: 97 ± 2, -62 ± 2
- N=C1OC[SiH2][SiH2]C1=O → [NH2+]=C1OC[SiH2][SiH]=C1[O-]: 193 ± 3, 59 ± 3